Lowest calculated barriers found (electronic energies, gas phase; reactants and products apart; machine-learned potential, ±0.03 eV)

reaction, reaction energy, barrier (eV)
CC#CC1=CC1(N)O>>CC#C/C=C/C(N)=O,-2.43,0.74
CC#CC1=CC1(N)O>>C=C(C#CC)C(N)=O,-2.46,0.95
CC#CC1=CC1(N)O>>CC#CC1=CC1=O.N,+0.19,1.79
CN=C=C=CP.CSN(C)N>>CN=C=C(CP)NN(C)SC,-1.32,1.56
CN=C=C=CP.CSN(C)N>>CN=C=CC(P)NN(C)SC,-1.29,3.22